Computed reactions and their energies (electronic energies, gas phase; products apart; from a machine-learned potential, ±0.6 kcal/mol)

Start: CC(=O)Oc1cnc[nH]1

| product | reaction energy (kcal/mol) |
|---|---|
| CC(=O)OC1C=NC=N1 | +17.4 |
| CC(=O)OC1=NCN=C1 | +10.8 |
| C[C@@]1(O)O[C@@]12C=NC=N2 | +38.4 |
| C=C=O.Oc1cnc[nH]1 | +36.5 |
| C=C(O)Oc1cnc[nH]1 | +28.4 |

---

Start: OCCc1cnc[nH]1

| product | reaction energy (kcal/mol) |
|---|---|
| OCCC1=NCN=C1 | +13.6 |
| C=C1CN=CN1.C=O | +40.8 |
| OCCC1C=NC=N1 | +19.1 |
| C=Cc1cnc[nH]1.O | +11.3 |
| C1=N[C@@H]2OCC[C@H]2N1 | +33.0 |
| O[C@@H]1C[C@@]12C=NCN2 | +37.4 |
| OC/C=C1/C=NCN1 | +23.2 |

---

Start: c1ncc(C2CO2)[nH]1

| product | reaction energy (kcal/mol) |
|---|---|
| O=CCc1cnc[nH]1 | -22.4 |
| C1=NCN=C1C1CO1 | +15.3 |
| C1=NC=N[C@@H]1[C@H]1CO1 | +19.0 |
| CC(=O)c1cnc[nH]1 | -34.0 |
| O=C/C=C1\CN=CN1 | -9.7 |

---

Start: CP(C)c1cnc[nH]1

| product | reaction energy (kcal/mol) |
|---|---|
| CP(C)C1=NCN=C1 | +16.6 |
| CP(C)C1C=NC=N1 | +15.9 |
| CP1CC12C=NCN2 | +33.0 |